Partners for N#CCCBr: lowest computed barriers found (gas phase, no zero-point energy; relative to separate molecules; closed-shell steps only; ±0.7 kcal/mol)

- 1-methoxybutadiene → COC1C=CCC(CCBr)=N1 (barrier 27 kcal/mol, reaction energy -23 kcal/mol)
- methyl vinyl ether → COC(C)N=C=CCBr (barrier 37 kcal/mol, reaction energy 3 kcal/mol)
- hydroxylamine → N=C(CCBr)ON (barrier 50 kcal/mol, reaction energy -12 kcal/mol)
- isoprene → CC1=CCN=C(CCBr)C1 (barrier 30 kcal/mol, reaction energy -25 kcal/mol)
- furan → BrCCC1=N[C@H]2C=C[C@@H]1O2 (barrier 34 kcal/mol, reaction energy 14 kcal/mol)
- acetic acid → CC(=O)OC(=N)CCBr (barrier 22 kcal/mol, reaction energy -3 kcal/mol)